Calculated start, saddle point and product (electronic energies, gas phase; machine-learned potential, ±0.3 kcal/mol)

CCC1=CC(O)O1 → CCC(=O)/C=C/O (ring opening)

Start (Å)
C 1.255 0.616 -1.718
C 0.291 1.265 -0.727
C -0.217 0.296 0.266
C -1.369 -0.137 0.799
C -0.540 -0.982 1.732
O -0.642 -2.346 1.728
O 0.664 -0.478 1.012
H 2.089 0.159 -1.189
H 0.756 -0.159 -2.296
H 1.649 1.358 -2.408
H 0.801 2.066 -0.189
H -0.563 1.706 -1.239
H -2.412 0.097 0.700
H -0.475 -0.655 2.765
H -0.802 -2.624 0.822

Saddle point (Å), 14.7 kcal/mol above the start
C 1.348 0.835 -1.748
C 0.335 1.255 -0.689
C -0.007 0.135 0.237
C -1.221 -0.320 0.687
C -0.732 -1.121 1.773
O -1.112 -2.364 2.002
O 0.928 -0.555 0.819
H 2.244 0.443 -1.274
H 0.935 0.055 -2.387
H 1.624 1.680 -2.376
H 0.750 2.061 -0.079
H -0.581 1.632 -1.144
H -2.244 -0.159 0.391
H -0.242 -0.697 2.638
H -1.539 -2.699 1.206

Product (Å), -22.9 kcal/mol from the start
C 1.329 0.905 -1.776
C 0.373 1.266 -0.641
C 0.418 0.214 0.447
C -0.819 -0.540 0.716
C -0.836 -1.463 1.687
O -1.883 -2.224 2.049
O 1.452 0.006 1.056
H 2.342 0.805 -1.392
H 1.046 -0.040 -2.237
H 1.321 1.673 -2.546
H 0.682 2.208 -0.188
H -0.642 1.389 -1.017
H -1.705 -0.331 0.131
H 0.046 -1.665 2.278
H -2.637 -2.020 1.488

Changing bonds at start, saddle and product (Å; atoms numbered as listed): C5-O7 1.49, 2.00, 2.79